Partners for OCc1ccc(Cl)cc1: lowest computed barriers found (electronic energies, gas phase; relative to separate molecules; ±0.9 kcal/mol)

| partner | products | barrier (kcal/mol) | reaction energy (kcal/mol) |
|---|---|---|---|
| furan | OCC1=C[C@@H]2C(Cl)=C[C@H]1[C@H]1OC=C[C@H]12 | 38.7 | +12.0 |
| hydrogen bromide | OCC1(Br)C=CC(Cl)=CC1 | 36.0 | +9.7 |
| methyl vinyl ether | CO[C@@H]1C[C@H]2C=C(Cl)[C@@H]1C=C2CO | 37.8 | +1.2 |
| formaldehyde oxide | OCC1=CC=C(Cl)[C@@H]2COO[C@H]12 | 2.3 | -35.4 |
| methylenetrimethylphosphorane | CP(C)(C)(C)OCc1ccc(Cl)cc1 | -3.4 | -20.2 |
| nitrone | CN1C[C@@H]2C=C(CO)C=C[C@]2(Cl)O1 | 26.4 | -2.3 |
| methylborane | CB[C@@H]1C=C(Cl)C=C[C@H]1CO | 16.1 | +0.9 |